Lowest calculated barriers found (gas phase, no zero-point energy; reactants and products apart; ±0.018 eV)

Reactions of O=[N+]([O-])CF.P
→ FCN1O[PH3]O1: barrier 1.18 eV; energy change -0.24 eV  ([3+1] cycloaddition)
→ ON(CF)OP: barrier 1.59 eV; energy change -0.56 eV  (addition)
→ O=NCF.O=[PH3]: barrier 2.22 eV; energy change -0.81 eV  (substitution at oxygen)